Lowest calculated barriers found (electronic energies, gas phase; closed-shell steps only; from a machine-learned potential, ±2 kJ/mol)

# S=C1NNC2=CC12

| product | barrier (kJ/mol) | reaction energy (kJ/mol) |
|---|---|---|
| [S-]C1=CC=C=[NH+]N1 | 32 | -159 |
| SC1=NNC2=CC21 | 145 | -8 |
| SC1=CC=C=NN1 | 326 | -89 |

# CCOCC1(C)CN1

| product | barrier (kJ/mol) | reaction energy (kJ/mol) |
|---|---|---|
| CCOC/C(C)=N\C | 279 | -37 |
| C=C(CN)COCC | 284 | -29 |